Calculated reactions, lowest barriers found (electronic energies, gas phase; products apart; closed-shell steps only; machine-learned potential)

reaction, reaction energy, barrier (kcal/mol)
COC1=NN=C[C@]12S[C][C@](F)(OC)S2 >> COC1=NN[C][C@]12S[C][C@](F)(OC)S2  28 ± 1  83 ± 1
CCCC#CCC=O >> CCC=C=C1CC1O  28 ± 1  57 ± 1
CCCC#CCC=O >> CCCc1ccco1  -33 ± 1  61 ± 1
CCCC#CCC=O >> C=C.C=C=CCC=O  29 ± 1  61 ± 1
CCCC#CCC=O >> CCCC1=C=CCO1  33 ± 1  65 ± 1
CCCC#CCC=O >> CCCC#C/C=C/O  4 ± 1  65 ± 1
C=N/C(OC)=C(\C)CC >> C=C(CC)/C(=N\C)OC  -8 ± 1  32 ± 1
C=N/C(OC)=C(\C)CC >> CCC1(C)CN=C1OC  -8 ± 1  35 ± 1
C=N/C(OC)=C(\C)CC >> CCC1CCN=C1OC  -29 ± 1  74 ± 1
C=N/C(OC)=C(\C)CC >> C=NC(=O)C(C)(C)CC  -26 ± 1  77 ± 2
C=N/C(OC)=C(\C)CC >> C/N=C(\OC)C1(C)CC1  2 ± 1  88 ± 1
C[C@@H](F)CC[C@H](C)O >> C/C=C/CC(C)O.F  14 ± 1  61 ± 1
C[C@@H](F)CC[C@H](C)O >> C=CCCC(C)O.F  17 ± 1  62 ± 1
C[C@@H](F)CC[C@H](C)O >> C/C=C/CC(C)F.O  14 ± 1  72 ± 1
C[C@@H](F)CC[C@H](C)O >> CC=O.CCC(C)F  14 ± 1  90 ± 1
C[C@@H](F)CC[C@H](C)O >> C.CC(F)CCC=O  11 ± 1  91 ± 1
CC/C(P)=C(\S)C(C)N >> CCC(=P)[C-](S)C(C)[NH3+]  31 ± 1  31 ± 1
CC/C(P)=C(\S)C(C)N >> C.C=C(P)C(=S)C(C)N  20 ± 1  69 ± 1
CC/C(P)=C(\S)C(C)N >> C=C/C(S)=C(\P)CC.N  17 ± 1  71 ± 1
C=C/N=C(\C)OC=O >> C=C(/N=C\C)OC=O  4 ± 1  43 ± 1
C=C/N=C(\C)OC=O >> CC1(OC=O)CC=N1  7 ± 1  43 ± 1
C=C/N=C(\C)OC=O >> O=COC1CCC=N1  -15 ± 1  77 ± 1
C[C@H]1CCC[C@@]1(F)[C@H](C)N >> C[C@H]1CCC=C1[C@H](C)N.F  15 ± 1  51 ± 1
C[C@H]1CCC[C@@]1(F)[C@H](C)N >> C/C(N)=C1/CCCC1C.F  11 ± 1  59 ± 1
C[C@H]1CCC[C@@]1(F)[C@H](C)N >> C.C[C@H]1CCC[C@@]1(F)C=N  19 ± 1  87 ± 2
C[C@H]1CCC[C@@]1(F)[C@H](C)N >> CC=N.C[C@H]1CCC[C@@H]1F  22 ± 1  107 ± 1
C=C(O)[Si@H](C)[C@@](C)(O)Cl >> C=C(O)[SiH](C)C(C)=O.Cl  12 ± 1  29 ± 1
C=C(O)[Si@H](C)[C@@](C)(O)Cl >> CC(=O)[Si@@H](C)[C@@](C)(O)Cl  -4 ± 1  38 ± 1
C=C(O)[Si@H](C)[C@@](C)(O)Cl >> CC(=O)[Si@H](C)[C@@](C)(O)Cl  -7 ± 1  60 ± 1
C=C(O)[Si@H](C)[C@@](C)(O)Cl >> C=C(O)[SiH](C)C(=C)Cl.O  17 ± 1  74 ± 1